Calculated start, saddle point and product (gas phase, electronic energies; machine-learned potential, ±0.9 kcal/mol)

C[C@@H]1C[C@H](O)[C@H]1C(F)F → CC(CC=O)CC(F)F

Start (Å)
C 0.93 1.07 1.59
C 0.78 0.31 0.29
C 0.48 1.10 -1.01
C -0.43 -0.06 -1.43
O -1.59 0.19 -2.18
C -0.54 -0.47 0.05
C -0.57 -1.92 0.40
F -0.39 -2.08 1.74
F -1.78 -2.46 0.09
H 1.84 1.68 1.58
H 0.98 0.40 2.44
H 0.09 1.74 1.74
H 1.63 -0.35 0.13
H 1.31 1.37 -1.66
H -0.11 1.99 -0.78
H 0.13 -0.81 -1.99
H -2.13 0.82 -1.70
H -1.37 0.04 0.54
H 0.20 -2.51 -0.11

Saddle point (Å), 67.8 kcal/mol above the start
C 0.98 1.01 1.41
C 0.55 0.14 0.23
C 0.44 0.98 -1.06
C 0.01 0.19 -2.25
O -1.27 0.30 -2.73
C -0.75 -0.54 0.50
C -0.79 -1.91 1.07
F -0.47 -1.89 2.41
F -2.04 -2.42 0.98
H 1.94 1.49 1.21
H 1.07 0.41 2.32
H 0.24 1.79 1.60
H 1.31 -0.63 0.06
H 1.41 1.45 -1.25
H -0.27 1.79 -0.88
H 0.70 -0.06 -3.04
H -1.85 0.52 -2.00
H -1.66 0.03 0.56
H -0.10 -2.60 0.59

Product (Å), -10.0 kcal/mol from the start
C 0.95 1.00 1.22
C 0.42 0.19 0.05
C 0.38 1.05 -1.22
C 0.22 0.19 -2.43
O -0.81 0.07 -3.06
C -0.98 -0.39 0.33
C -0.96 -1.68 1.10
F -0.41 -1.51 2.34
F -2.22 -2.12 1.29
H 1.95 1.37 1.01
H 0.99 0.41 2.13
H 0.30 1.86 1.40
H 1.11 -0.65 -0.13
H 1.32 1.60 -1.31
H -0.44 1.77 -1.17
H 1.11 -0.40 -2.72
H -1.50 -0.60 -0.61
H -1.58 0.33 0.88
H -0.39 -2.47 0.61

Bond lengths, start to saddle to product (Å; atoms in order): C4–C6 1.54, 2.95, 3.06; O5–H17 0.96, 0.96, 2.63; C6–H17 2.70, 2.94, 1.09


C=C([CH+]c1ccc(Cl)cc1)CO → C=C(C=[OH+])/C=C1/C=CC(Cl)=CC1 ([1,5] hydrogen shift)

Start (Å)
C 1.09 0.44 -0.09
C 1.76 -0.78 0.20
C 3.12 -0.72 0.17
C -0.26 0.78 -0.15
C -0.56 2.14 -0.43
C -1.86 2.59 -0.51
C -2.90 1.67 -0.32
Cl -4.50 2.21 -0.42
C -2.64 0.32 -0.03
C -1.35 -0.12 0.05
H 1.77 1.27 -0.28
H 3.62 0.22 -0.06
H 3.72 -1.59 0.38
H 0.26 2.83 -0.58
H -2.08 3.62 -0.72
H -3.47 -0.35 0.11
H -1.17 -1.16 0.27
C 1.07 -2.08 0.52
O 2.06 -3.04 0.77
H 0.43 -1.93 1.40
H 0.44 -2.37 -0.33
H 1.64 -3.88 0.98

Saddle point (Å), 40.0 kcal/mol above the start
C 1.32 0.50 -0.54
C 1.81 -0.73 0.00
C 3.13 -0.98 0.17
C -0.02 0.79 -0.58
C -0.49 2.14 -0.61
C -1.75 2.43 -0.20
C -2.64 1.38 0.23
Cl -4.21 1.84 0.73
C -2.30 0.07 0.16
C -0.99 -0.30 -0.34
H 2.05 1.27 -0.75
H 3.87 -0.30 -0.22
H 3.48 -1.88 0.66
H 0.20 2.93 -0.88
H -2.10 3.45 -0.15
H -3.03 -0.70 0.38
H -1.04 -1.04 -1.14
C 0.89 -1.81 0.43
O 1.14 -2.29 1.64
H -0.38 -1.03 0.46
H 0.50 -2.50 -0.31
H 0.73 -3.15 1.78

Product (Å), 30.0 kcal/mol from the start
C 1.25 0.48 -0.30
C 1.92 -0.71 0.22
C 3.19 -0.69 0.73
C -0.09 0.68 -0.34
C -0.59 1.96 -0.81
C -1.86 2.34 -0.58
C -2.78 1.48 0.15
Cl -4.32 2.14 0.54
C -2.45 0.24 0.50
C -1.12 -0.34 0.10
H 1.90 1.29 -0.60
H 3.74 0.24 0.78
H 3.69 -1.59 1.05
H 0.10 2.63 -1.30
H -2.21 3.31 -0.90
H -3.15 -0.40 1.02
H -1.32 -1.02 -0.74
C 1.35 -2.00 0.03
O 1.76 -3.01 0.71
H -0.73 -0.95 0.92
H 0.57 -2.16 -0.71
H 1.34 -3.84 0.43

Bond lengths, start to saddle to product (Å; atoms in order): C18–H20 1.10, 1.49, 2.50; C10–H20 2.87, 1.24, 1.10